Isomers by computed energy, kcal/mol (gas phase, electronic energies; best shapes found; from a machine-learned potential, ±0.5 kcal/mol)

| isomer | energy |
|---|---|
| CC1(Cl)CCOS1 | 0.0 |
| ClCC1CCOS1 | 0.4 |
| C[C@H]1SOC[C@H]1Cl | 1.5 |